Addition, calculated (electronic energies, gas phase; relative to separate molecules; closed-shell steps only; ±0.9 kcal/mol)

(barrier, reaction energy; kcal/mol)
CC1=C(S)SC1.N#C[C@]12N[C@H]1S2 → C[C@@]1(/N=C/[C@]23N[C@H]2S3)CSC1=S: 21.2, -25.7
C=CCNC.CP1=NC=1F → CN/C=C/CN1C(F)P1C: 27.6, -27.2
C=C1NC1(F)F.Cn1occoo1 → CN1OOCC(CC2=NC2(F)F)O1: 28.6, -36.4
C/C(Cl)=C\CF.C=CC#CCF → C[C@H](C#CCF)[C@](C)(Cl)/C=C/F: 36.6, -24.2
CC(=O)N1NC(=O)S1.FCC([SiH3])Cl → C[C@H](O[SiH2][C@@H](Cl)CF)N1NC(=O)S1: 36.9, -37.0
ClC1CC=CC1.N/C=C/CBr → N[C@H](/C=C/Br)[C@H]1CC[C@@H](Cl)C1: 37.9, -16.1
CC(O)NNS.CP1CCC1=N → C[C@H](NNS)O[C@@]1(N)CCP1C: 42.0, -11.5
N=C=CC(=O)Cl.O=c1oocc1Br → O=C(Cl)C#CN[C@H]1OOC(=O)[C@@H]1Br: 50.1, +4.4
FCC#CBr.O=C(O)CBr → O=C(CBr)O/C(Br)=C/CF: 56.0, -31.6
Br[C@]12C[C@H]1CO2.O=NC#CCF → FCC=C=NO[C@@H]1[C@H]2CO[C@]21Br: 61.7, -36.0